Calculated relative energies of isomers, kJ/mol (gas phase, no zero-point energy; best shapes found; from a machine-learned potential)

| isomer | energy |
|---|---|
| CC/C(=C/SC)CBr | 0 |
| CC/C(Br)=C(\C)SC | 4 ± 2 |
| CC[C@H]1C[C@]1(Br)SC | 35 ± 2 |
| CC[C@]1(Br)C[C@H]1SC | 41 ± 2 |
| C=C([CH-][S+](C)Br)CC | 85 ± 2 |

---

| isomer | energy |
|---|---|
| F[SiH2]C1CC1 | 0 |
| C/C=C(/F)[SiH3] | 198 ± 1 |
| C=CC(F)[SiH3] | 219 ± 2 |
| FC1([SiH3])CC1 | 238 ± 1 |
| CCC(F)=[SiH2] | 291 ± 2 |

---

| isomer | energy |
|---|---|
| C=N[C@H]1C[C@H]1C#C/C=N/C | 0 |
| C#C/C(=N/C)[C@H]1C[C@H]1N=C | 12 ± 3 |
| C=N[C@H]1C[C@H]1C1=C=CN1C | 326 ± 9 |
| C=NC1CC1C1=C2[CH-][N+]21C | 370 ± 3 |

---

| isomer | energy |
|---|---|
| CC(=O)C(O)OC(=O)Cl | 0 |
| CC(OC(=O)Cl)=C(O)O | 45 ± 3 |
| C/C(O)=C(\O)OC(=O)Cl | 65 ± 3 |
| CC1=C(O)OC(O)(Cl)O1 | 84 ± 3 |

---

| isomer | energy |
|---|---|
| CC/C(CNO)=C(/C)C(N)=S | 0 |
| CC/C(CNO)=C(/C)C(=N)S | 47 ± 3 |
| C/C=C(CNO)\C(C)=C(\N)S | 55 ± 3 |
| CC[C@H](CNO)[C@]1(C)SC1=N | 56 ± 3 |

---

| isomer | energy |
|---|---|
| C[C@H]1[C@@H](N)CNC1(C)C | 0 |
| CNC(C)(C)C(C)C=N | 59 ± 3 |
| CC1[C-](N)C[NH2+]C1(C)C | 285 ± 3 |

---

| isomer | energy |
|---|---|
| CC1=[O+]C(C)OC1 | 0 |
| COC1=[O+]C(C)C1 | 13 ± 1 |
| C/[O+]=C(/C)CC=O | 46 ± 1 |
| COC(C)CC#[O+] | 58 ± 1 |
| C=C(C)/[O+]=C/OC | 60 ± 1 |
| C/[O+]=C\CC(C)=O | 63 ± 1 |
| C=[O+]CCC(C)=O | 72 ± 1 |
| C=C(O)C/C=[O+]\C | 97 ± 1 |

---

| isomer | energy |
|---|---|
| CCN1CC[C@H](P)O[C@@H]1N | 0 |
| CCN(C=N)CCC(O)P | 9 ± 3 |
| CCNCCC(P)OC=N | 42 ± 3 |
| CCN(CCC=P)C(N)O | 45 ± 3 |

---

| isomer | energy |
|---|---|
| BOB1CCC(=C=C=O)C1 | 0 |
| BOC1BCC(=C=C=O)C1 | 198 ± 3 |
| BOC1BOC#CC(=C)C1 | 237 ± 3 |
| BOC1BCC(C#CO)=C1 | 265 ± 3 |

---

| isomer | energy |
|---|---|
| C=CCC1(Br)N=C(C)CO1 | 0 |
| C=CCC(=O)N(Br)C(=C)C | 104 ± 3 |
| C=CCC1OCC(=C)N1Br | 153 ± 3 |
| C=C/C=C(\O)N(Br)C(=C)C | 158 ± 3 |